Easiest reactions found, calculated (gas phase, electronic energies; relative to separate molecules; closed-shell steps only; ±0.8 kcal/mol)

reaction, reaction energy, barrier (kcal/mol)
C=C1C/C(=N\C)[C@H](C)[C@@H](C)O1 -> C/C=C(C)/C(CC(C)=O)=N/C | -2.6 | 58.3
C=C1C/C(=N\C)[C@H](C)[C@@H](C)O1 -> C=CC/C(=N\C)C(C)C(C)=O | 2.4 | 95.4
C=CCC#CF.CN1C=C1OP -> C=CCC1=C(F)C1/C(=N/C)OP | -84.1 | 7.7
C=CCC#CF.CN1C=C1OP -> CN1C=C1OPCCCC#CF | -29.9 | 28.1
CC(=O)O/C=C/C#N.Cl -> CC(=O)O/C=C/C(=N)Cl | -2.4 | 35.0
CC(=O)O/C=C/C#N.Cl -> CC(=O)OC(Cl)CC#N | -17.1 | 38.4
CC(=O)O/C=C/C#N.Cl -> CC(=O)OCC(Cl)C#N | -11.2 | 56.2